Calculated reactions, lowest barriers found (gas phase, electronic energies; reactants and products apart; closed-shell steps only; from a machine-learned potential)

Reactant: CCC1(C)CPCS1
Product: C=PCC(C)(S)CC
Barrier: 239 ± 2 kJ/mol
Reaction energy: 90 ± 2 kJ/mol

Reactant: CCC1(C)CPCS1
Product: C=C(CC)CPCS
Barrier: 270 ± 3 kJ/mol
Reaction energy: 88 ± 2 kJ/mol

Reactant: CCC1(C)CPCS1
Product: C/C=C(\C)CPCS
Barrier: 277 ± 2 kJ/mol
Reaction energy: 84 ± 2 kJ/mol

Reactant: CCC1(C)CPCS1
Product: CCC(C)CPC=S
Barrier: 298 ± 9 kJ/mol
Reaction energy: 81 ± 2 kJ/mol

Reactant: CCC1(C)CPCS1
Product: CC/C(C)=C/PCS
Barrier: 303 ± 3 kJ/mol
Reaction energy: 85 ± 2 kJ/mol

Reactant: CCC1(C)CPCS1
Product: C=PC.CCC(C)=S
Barrier: 368 ± 2 kJ/mol
Reaction energy: 161 ± 2 kJ/mol

Reactant: CSC(=O)C1=[PH]2C=C12
Product: C#CC(=P)C(=O)SC
Barrier: 54 ± 2 kJ/mol
Reaction energy: -136 ± 2 kJ/mol

Reactant: CSC(=O)C1=[PH]2C=C12
Product: CSC(=O)C#CC=P
Barrier: 66 ± 2 kJ/mol
Reaction energy: -132 ± 3 kJ/mol

Reactant: CSC(=O)C1=[PH]2C=C12
Product: C#CC1=[PH]2OC12SC
Barrier: 87 ± 2 kJ/mol
Reaction energy: -101 ± 2 kJ/mol

Reactant: CSC(=O)C1=[PH]2C=C12
Product: CSC(=O)C1=P2=C1C2
Barrier: 100 ± 2 kJ/mol
Reaction energy: -38 ± 2 kJ/mol

Reactant: CSC(=O)C1=[PH]2C=C12
Product: CSC(=O)C1C2=CP21
Barrier: 100 ± 2 kJ/mol
Reaction energy: -43 ± 2 kJ/mol

Reactant: C=C1CCN1O.ClCC1=CS1
Product: ON1CC[C@@]12C[C@H]2C(=S)CCl
Barrier: 45 ± 3 kJ/mol
Reaction energy: -202 ± 3 kJ/mol

Reactant: C=C=C=C.COCC(=O)O
Product: C=C=C(C)OC(=O)COC
Barrier: 159 ± 2 kJ/mol
Reaction energy: -88 ± 2 kJ/mol

Reactant: C=C=C=C.COCC(=O)O
Product: COCC1(O)CC#CCO1
Barrier: 184 ± 2 kJ/mol
Reaction energy: 80 ± 2 kJ/mol

Reactant: C=C=C=C.COCC(=O)O
Product: C=CC(=C)O/C(O)=C/OC
Barrier: 195 ± 2 kJ/mol
Reaction energy: -60 ± 2 kJ/mol

Reactant: C=C1CNCC1(C)S
Product: C[C@@]12CNC[C@]1(C)S2
Barrier: 228 ± 2 kJ/mol
Reaction energy: -45 ± 2 kJ/mol

Reactant: C=C1CNCC1(C)S
Product: C=C(CNC)C(C)=S
Barrier: 296 ± 2 kJ/mol
Reaction energy: 49 ± 3 kJ/mol

Reactant: C=C1CNCC1(C)S
Product: C=NC/C(C)=C(/C)S
Barrier: 304 ± 2 kJ/mol
Reaction energy: 50 ± 2 kJ/mol

Reactant: C=C1CNCC1(C)S
Product: C=NC/C(C)=C(\C)S
Barrier: 310 ± 9 kJ/mol
Reaction energy: 51 ± 2 kJ/mol

Reactant: C=C1CNCC1(C)S
Product: C=C(C)C(C)(S)C=N
Barrier: 333 ± 9 kJ/mol
Reaction energy: 23 ± 2 kJ/mol

Reactant: C=C1CNCC1(C)S
Product: C[C@@]12CNC[C@]1(S)C2
Barrier: 348 ± 9 kJ/mol
Reaction energy: 18 ± 2 kJ/mol

Reactant: C=C1CNCC1(C)S
Product: C=C1CNCC1CS
Barrier: 372 ± 9 kJ/mol
Reaction energy: 14 ± 2 kJ/mol

Reactant: CC/C=C(\S)NC
Product: CC/C=C(\[S-])[NH2+]C
Barrier: 125 ± 2 kJ/mol
Reaction energy: 67 ± 2 kJ/mol

Reactant: CC/C=C(\S)NC
Product: C.C=CC(=S)NC
Barrier: 247 ± 2 kJ/mol
Reaction energy: 8 ± 2 kJ/mol

Reactant: CC/C=C(\S)NC
Product: CCC=C=NC.S
Barrier: 285 ± 2 kJ/mol
Reaction energy: 107 ± 2 kJ/mol

Reactant: CC/C=C(\S)NC
Product: CC/C=C(\[SH2+])[N-]C
Barrier: 285 ± 2 kJ/mol
Reaction energy: 278 ± 2 kJ/mol

Reactant: CC1=C(O)C1O
Product: C/C=C(\O)C=O
Barrier: 138 ± 1 kJ/mol
Reaction energy: -192 ± 1 kJ/mol

Reactant: CC1=C(O)C1O
Product: CC1=CC1=O.O
Barrier: 182 ± 1 kJ/mol
Reaction energy: -14 ± 1 kJ/mol

Reactant: CC1=C(O)C1O
Product: CC(=C=O)CO
Barrier: 257 ± 1 kJ/mol
Reaction energy: -137 ± 1 kJ/mol

Reactant: CC1=C(O)C1O
Product: C=C1C=C1O.O
Barrier: 262 ± 1 kJ/mol
Reaction energy: 86 ± 1 kJ/mol

Reactant: CCNN1CP(N)OC1C
Product: CC1NCP(N)O1.CC=N
Barrier: 354 ± 3 kJ/mol
Reaction energy: -34 ± 3 kJ/mol